Lowest calculated barriers found (gas phase, electronic energies; relative to separate molecules; products apart, ions in contact; closed-shell steps only)

**C[C@H]1C[C@H]1CF**
→ C=C(C)CCF: activation energy 67.3 ± 0.4 kcal/mol, ΔE = -7.4 ± 0.4 kcal/mol
→ C=C1CC1C.F: activation energy 71.7 ± 0.5 kcal/mol, ΔE = +22.5 ± 0.4 kcal/mol  (loss of hydrogen fluoride)
→ C=CCC(C)F: activation energy 71.8 ± 0.5 kcal/mol, ΔE = -9.1 ± 0.4 kcal/mol
→ C[C@@H]1C[C@H](F)C1: activation energy 77.7 ± 0.4 kcal/mol, ΔE = -6.1 ± 0.4 kcal/mol

**C=CSC[C@]1(C)CC[C@@H]1N**
→ C[C@@]12CC[C@@H]1NCCSC2: activation energy 54.8 ± 0.7 kcal/mol, ΔE = -12.3 ± 0.7 kcal/mol
→ C=CSCC1(C)C=CC1.N: activation energy 71.7 ± 0.7 kcal/mol, ΔE = +20.2 ± 0.7 kcal/mol  (loss of ammonia)
→ C=CSCC(C)(C=N)CC: activation energy 88.6 ± 0.7 kcal/mol, ΔE = -7.4 ± 0.7 kcal/mol
→ N[C@H]1CC[C@]12CCCSC2: activation energy 98.8 ± 0.7 kcal/mol, ΔE = -22.7 ± 0.7 kcal/mol

**CC1(C)CCCC(F)O1**
→ CC1(C)CCC=CO1.F: activation energy 52.2 ± 0.6 kcal/mol, ΔE = +16.4 ± 0.6 kcal/mol  (loss of hydrogen fluoride)
→ C=C(C)CCCC(O)F: activation energy 67.7 ± 0.6 kcal/mol, ΔE = +14.8 ± 0.6 kcal/mol
→ CC(C)=CCCC(O)F: activation energy 81.3 ± 0.6 kcal/mol, ΔE = +13.0 ± 0.6 kcal/mol
→ CC(C)CCCC(=O)F: activation energy 84.8 ± 2.1 kcal/mol, ΔE = -5.8 ± 0.6 kcal/mol
→ CC(C)(O)CC/C=C/F: activation energy 87.4 ± 0.6 kcal/mol, ΔE = +22.2 ± 0.6 kcal/mol
→ CC(C)(O)CC/C=C\F: activation energy 88.6 ± 0.6 kcal/mol, ΔE = +21.9 ± 0.6 kcal/mol
→ CC1(C)CCC(CF)O1: activation energy 91.6 ± 0.6 kcal/mol, ΔE = +10.0 ± 0.6 kcal/mol

**NC(=C=O)CC1CCO1**
→ N=C1C[C@H]2OC[C@H]2[C@H]1O: activation energy 51.3 ± 0.6 kcal/mol, ΔE = -21.7 ± 0.6 kcal/mol
→ NC(=C=O)/C=C\CCO: activation energy 63.8 ± 0.6 kcal/mol, ΔE = -8.7 ± 0.6 kcal/mol
→ C=CCC(N)=C=O.C=O: activation energy 64.7 ± 0.6 kcal/mol, ΔE = +12.6 ± 0.6 kcal/mol  (retro-[2+2] cycloaddition)
→ N=CCC1CCO1.[C-]#[O+]: activation energy 73.2 ± 0.7 kcal/mol, ΔE = -7.7 ± 0.6 kcal/mol  (loss of carbon monoxide)
→ NC(=C=O)C1CCCO1: activation energy 78.3 ± 0.6 kcal/mol, ΔE = -18.1 ± 0.6 kcal/mol
→ NC(=C=O)CC1[CH-]C[OH+]1: activation energy 86.8 ± 0.6 kcal/mol, ΔE = +79.5 ± 0.6 kcal/mol  (hydrogen shift)
→ NC(=C=O)C/C=C/CO: activation energy 89.1 ± 0.7 kcal/mol, ΔE = -6.1 ± 0.6 kcal/mol

**C=CCC(C)(P)NC(C)C**
→ C=C(P)NC(C)C.C=CC: activation energy 54.3 ± 0.7 kcal/mol, ΔE = +16.0 ± 0.7 kcal/mol  (loss of propene)
→ C=C/C=C(\C)NC(C)C.P: activation energy 55.2 ± 0.7 kcal/mol, ΔE = +10.4 ± 0.7 kcal/mol
→ CC(C)N[C@@]1(P)C[C@@H](C)C1: activation energy 99.5 ± 0.7 kcal/mol, ΔE = -0.7 ± 0.7 kcal/mol

**C#CC#CCC(=S)CSF**
→ C#CC#CCC(=S)C=S.F: activation energy 50.0 ± 0.7 kcal/mol, ΔE = -1.3 ± 0.7 kcal/mol  (loss of hydrogen fluoride)
→ C=C=C=C=CC(=S)CSF: activation energy 76.1 ± 0.7 kcal/mol, ΔE = +1.9 ± 0.7 kcal/mol  ([1,5] hydrogen shift)

**C#C/C=C(/N)F.O[si]1[bH-]co[nH+]1**
→ C=C=CC(N)(F)O[si]1[bH-]co[nH+]1: activation energy 17.2 ± 0.8 kcal/mol, ΔE = -19.8 ± 0.8 kcal/mol  (addition)
→ C=C=CC(N)(F)[n+]1oc[bH-][si]1O: activation energy 35.0 ± 0.9 kcal/mol, ΔE = -25.9 ± 0.8 kcal/mol  (addition)

**CC(C)(C)/C=[O+]/C(F)(F)F**
→ C[C+](C)CCOC(F)(F)F: activation energy 25.8 ± 0.7 kcal/mol, ΔE = -0.5 ± 0.7 kcal/mol
→ CC(C)(C)[CH+]F.O=C(F)F: activation energy 37.6 ± 0.7 kcal/mol, ΔE = +9.8 ± 0.7 kcal/mol